Computed reactions and their energies (gas phase, no zero-point energy; products apart; ±2 kJ/mol)

reaction, reaction energy (kJ/mol)
O=C1NC1(S)CO>>N=C([O-])C(=[SH+])CO,55
O=C1NC1(S)CO>>N=C(O)C(=S)CO,-107
O=C1NC1(S)CO>>N=C(S)CO.[C-]#[O+],-88
O=C1NC1(S)CO>>NC(=O)C(=S)CO,-161
O=C1NC1(S)CO>>N=C(CO)C(=O)S,-123
O=C1NC1(S)CO>>C=O.NC(S)=C=O,53
O=C1NC1(S)CO>>O=C1N=C1CO.S,84